Calculated relative energies of isomers, kcal/mol (gas phase, no zero-point energy; best shapes found; machine-learned potential, ±0.8 kcal/mol)

C/N=C/C(C)C1CCC1  0.0
C=CC(NC)C1CCC1  9.9
CN[C@H]1[C@H](C)[C@@H]2CC[C@@H]21  12.7
CNC[C@H](C)[C@H]1C=CC1  13.7

C=C1CCC/N=C(/C)C(=O)O1  0.0
C=C1CC(C)(N2CC2)C(=O)O1  10.5
C=C(C)OC(=O)C(=C)N1CC1  29.1
C=C=CC(C)(C(=O)O)N1CC1  35.9

CC1=NC(C)(C(N)=O)C=C1  0.0
C#CC(C)/N=C(/C)C(N)=O  46.3
C#C/C(C)=N\C(C)=C(\N)O  57.0

C/N=C1/C(N(C)O)=NOC1C  0.0
C=CC(=N\C)/C(=N/O)N(C)O  16.5
CN=C=CCO/N=C/N(C)O  33.6
C=C/C(=N\C)C(N=O)N(C)O  35.9